Lowest calculated barriers found (gas phase, no zero-point energy; reactants and products apart; machine-learned potential, ±3 kJ/mol)

Start: N=CSN=C=O.NN1CC1=S
* N=CS/N=C(\O)NN1CC1=S, barrier 159 kJ/mol, energy change -33 kJ/mol  (addition)
* C#N.CN(N)C(=S)SN=C=O, barrier 222 kJ/mol, energy change -145 kJ/mol
Start: C[C@@H]1C=C1[C@@H](C)OF
* CC(=O)C1=CC1C.F, barrier 162 kJ/mol, energy change -322 kJ/mol  (loss of hydrogen fluoride)
Start: CC(N)(N)C=O.O=C1CC1(F)F
* C[C@@](N)(C=O)N[C@@]1(O)CC1(F)F, barrier 68 kJ/mol, energy change -125 kJ/mol  (addition)
* CC(N)(C=O)NC(=O)CC(F)F, barrier 83 kJ/mol, energy change -319 kJ/mol
* CC(N)(N)C(O)OC1=CC1(F)F, barrier 128 kJ/mol, energy change -59 kJ/mol  (addition)